Loss of hydrogen cyanide: 10 computed examples (electronic energies, gas phase; products apart; closed-shell steps only; machine-learned potential, ±3 kJ/mol)

(barrier, reaction energy; kJ/mol)
C=CC(=S)/C(=C/OC)ON=C>>C#N.C=CC(=S)C(=O)COC  88  -137
N=CSC1=CN1>>C#N.S=C1CN1  103  -123
C/N=C/N(N)C=N>>C#N.CN/C=N/N  137  +65
CC[SiH](S)C(=O)C#N>>C#N.CC[SiH]([S-])C#[O+]  141  +63
COCC#CC(N)(O)C#N>>C#N.COCC#CC(N)=O  169  -26
C=NC(C#N)OB(C)N>>C#N.CB(N)OC=C=N  248  +132
C=NC(=C=O)N1CC1>>C#N.OC#CN1CC1  249  +140
CCON(C)C=N>>C#N.CCONC  311  +63
C=NC(C#N)OB(C)N>>C#N.CB(N)C(O)C#N  372  +117
C[C@@H]1[C@@H](C#N)C[C@H]1O>>C#N.CC1=CCC1O  404  +142